Calculated barriers (gas phase, no zero-point energy; closed-shell steps only; ±0.7 kcal/mol)

**CC[C@H](O)C[C@@H](F)[C@@H](C)Br**

| product | barrier (kcal/mol) | kind |
|---|---|---|
| Br.C=C[C@H](F)C[C@@H](O)CC | 58.5 | loss of hydrogen bromide |
| CC[C@H](O)/C=C/[C@@H](C)Br.F | 60.8 | loss of hydrogen fluoride |
| CCC(O)C/C=C(\C)Br.F | 65.1 | loss of hydrogen fluoride |
| C/C=C/C[C@@H](F)[C@@H](C)Br.O | 73.1 | loss of water |
| CCC[C@H](O)[C@@H](F)[C@@H](C)Br | 107.6 |  |